Easiest reactions found, calculated (gas phase, electronic energies; reactants and products apart; closed-shell steps only; from a machine-learned potential)

reaction, barrier, reaction energy (kcal/mol)
CC[C@H]1O[C@@H](C)O[C@@H]1C -> C=CO[C@H](CC)[C@@H](C)O | 67.5 ± 0.4 | 17.5 ± 0.4
CC[C@H]1O[C@@H](C)O[C@@H]1C -> C/C=C\[C@@H](C)O[C@H](C)O | 69.8 ± 0.4 | 11.1 ± 0.4
CC[C@H]1O[C@@H](C)O[C@@H]1C -> C/C=C(\CC)OC(C)O | 81.5 ± 0.4 | 9.8 ± 0.4
CC[C@H]1O[C@@H](C)O[C@@H]1C -> CCOC(C)C(=O)CC | 86.0 ± 0.4 | 6.7 ± 0.4
CC[C@H]1O[C@@H](C)O[C@@H]1C -> CCC(CC)OC(C)=O | 101.7 ± 2.0 | -16.3 ± 0.4
C=C(C)/C(Cl)=C(/N)C#CC -> CC1=C=C(N)C(Cl)=C(C)C1 | 31.7 ± 0.7 | 3.6 ± 0.7
C=C(C)/C(Cl)=C(/N)C#CC -> C=C=C(Cl)C(N)=C=C(C)C | 86.3 ± 0.7 | 19.6 ± 0.7
CC1(C)O[C@H]1[C@@H](Cl)SC#N -> CC(C)(N=C=S)O/C=C\Cl | 50.9 ± 0.7 | -10.8 ± 0.7
CC1(C)O[C@H]1[C@@H](Cl)SC#N -> CC1(C)O/C1=C/Cl.N=C=S | 53.8 ± 0.7 | 21.5 ± 0.7
CC1(C)O[C@H]1[C@@H](Cl)SC#N -> C=C(C)[C@@H](O)[C@@H](Cl)SC#N | 58.0 ± 0.7 | -6.6 ± 0.7
CC1(C)O[C@H]1[C@@H](Cl)SC#N -> CC(C)(O)/C=C(\Cl)SC#N | 60.3 ± 0.7 | -6.6 ± 0.7
CC1(C)O[C@H]1[C@@H](Cl)SC#N -> CC(C)C(=O)C(Cl)SC#N | 60.4 ± 2.1 | -16.7 ± 0.7
C#CC#CSC.CC(=N)OCO -> C=C=C=C(OCOC(C)=N)SC | 57.3 ± 0.8 | -14.9 ± 0.8
C#CC#CSC.CC(=N)OCO -> C=C(C#CSC)OCOC(C)=N | 59.3 ± 0.8 | -22.9 ± 0.8
O=C1[C@@H](P)CN2O[C@H]12 -> O=C1OC=NCC1P | 40.0 ± 2.1 | -57.2 ± 0.6
O=C1[C@@H](P)CN2O[C@H]12 -> O=C1[C@@H](P)C=N[C@@H]1O | 49.2 ± 0.6 | -42.4 ± 0.6
O=C1[C@@H](P)CN2O[C@H]12 -> O[C@]12P[C@H]1CN1O[C@@H]12 | 53.2 ± 0.6 | 10.3 ± 0.6
O=C1[C@@H](P)CN2O[C@H]12 -> OC1=C(P)CN2OC12 | 77.8 ± 0.6 | 6.7 ± 0.6
C=NCNOC.CC1NC=CO1 -> CONCNC[C@H]1C=N[C@H](C)O1 | 25.2 ± 0.8 | -31.7 ± 0.8
C=NCNOC.CC1NC=CO1 -> CON/C=N\C[C@H]1CO[C@@H](C)N1 | 37.7 ± 0.9 | -30.0 ± 0.8